Calculated reaction energies (electronic energies, gas phase; products apart; closed-shell steps only; from a machine-learned potential)

product, reaction energy (kJ/mol)

Start: CC(=O)CC(=O)CO
CC1(O)CC(=O)CO1	-18 ± 1
CC(=O)CC1(O)CO1	73 ± 1
C/C(O)=C/C(=O)CO	-19 ± 1
C/C(O)=C\C(=O)CO	23 ± 1
C=C1CC(O)(CO)O1	98 ± 1
C=C(O)CC(=O)CO	43 ± 1


Start: O=C(CC(F)(F)F)C(O)OC(F)(F)F
O=CC(=O)CC(F)(F)F.OC(F)(F)F	52 ± 4
O=C(F)F.O=CC(O)(F)CC(F)(F)F	46 ± 4
CC(F)(F)F.O=COC(F)(F)F.[C-]#[O+]	25 ± 4
O/C(=C\C(F)(F)F)C(O)OC(F)(F)F	38 ± 4
O/C(CC(F)(F)F)=C(/O)OC(F)(F)F	46 ± 4


Start: CC(=O)CC(=O)C(O)C1CC1
C/C(O)=C/C(=O)C(O)C1CC1	-17 ± 2
CC[C@H]1O[C@H]1C(=O)CC(C)=O	28 ± 2
CC(C)=O.O=CC1CC1.[C-]#[O+]	75 ± 2
C=C(O)CC(=O)C(O)C1CC1	59 ± 2
CC(=O)OC(C(C)=O)C1CC1	-41 ± 2
CC(=O)C=C=O.OCC1CC1	110 ± 2
C=C=O.CC(=O)C(O)C1CC1	112 ± 2
CC(=O)CC=O.O=CC1CC1	86 ± 2


Start: CC(=O)C(O)C#N
CC(=O)C1(O)C=N1	128 ± 2
CC(=O)C=O.[C-]#[NH+]	147 ± 2
C=C(O)C(O)C#N	58 ± 2
C=C=O.N=C=CO	246 ± 2
CC=O.N#CC=O	110 ± 2


Start: NC(=O)C(O)C(=O)CC1CC1
N[C@]1(O)O[C@H]1C(=O)CC1CC1	145 ± 3
N=C(O)C(O)C(=O)CC1CC1	61 ± 3
N/C(O)=C(\O)C(=O)CC1CC1	80 ± 3
N=C=O.O=C(CO)CC1CC1	88 ± 3
NC(=O)C=O.O=CCC1CC1	114 ± 3


Start: Cc1ccc(CC(=O)C(C)O)cc1
CC1=C[C@H]2O[C@H](C)C(=O)C[C@@H]2C=C1	111 ± 2